Isomers, calculated energies in kcal/mol (gas phase, electronic energies; best shapes found; from a machine-learned potential, ±0.5 kcal/mol)

C=CC(=O)C(C)C=O  0.0
C=CC(=O)C(=C)CO  8.8
C=CC(=O)C1(C)CO1  18.1
C=C=C(O)C1(C)CO1  42.0
CC1(C2=CCO2)CO1  46.1

---

C=C(/N=C/O)ON  0.0
NOC1(C=O)CN1  15.0
NOC1(O)C=NC1  17.7
NO[C@@]12CN1[C@@H]2O  42.5
NO[C]C/N=C\O  45.7

---

O=C1CCSC=N1  0.0
C=CC(=O)NC=S  4.2
OC1=CCSC=N1  10.6
C=CSCN=C=O  13.3
CC1C(=O)N1C=S  41.3

---

CC(=O)O/C=C(\C)Br  0.0
CC(=O)C(C)(Br)C=O  1.6
CC(=O)C(C=O)CBr  2.3
C=C(O)C(C)(Br)C=O  12.3
C=C1O[C@@H](O)[C@]1(C)Br  22.8